Loss of ketene, calculated reaction energy and barrier (gas phase, no zero-point energy; products apart; closed-shell steps only; machine-learned potential)

(reaction energy, barrier; kcal/mol)
C#COC(C)(C)N=C → C=C=O.C=NC(=C)C: -12.2 ± 0.6, 28.2 ± 0.6
C/C=C(\Cl)N(C)C(C)=O → C=C=O.CC/C(Cl)=N/C: +29.0 ± 0.6, 57.2 ± 0.6
CC(=O)OCOCOC(F)(F)F → C=C=O.OCOCOC(F)(F)F: +39.8 ± 0.8, 75.3 ± 0.8
C#CCCOCOC(C)=O → C#CCCOCO.C=C=O: +38.6 ± 0.4, 76.7 ± 0.4
CC(=O)NCOCCc1ccccc1 → C=C=O.NCOCCc1ccccc1: +41.4 ± 1.0, 79.7 ± 1.0
CC(=O)NCOCC1CO1 → C=C=O.NCOCC1CO1: +40.7 ± 0.7, 80.3 ± 0.7
C=CCCOCC=O → C=C=O.C=CCCO: +10.0 ± 0.3, 83.9 ± 0.3
O=CCOCCO → C=C=O.OCCO: +10.6 ± 0.3, 84.0 ± 0.3
NCCOCC=O → C=C=O.NCCO: +9.2 ± 0.5, 85.2 ± 0.5
C=C(O)CC(C)=C(C)C → C=C=O.CC(C)=C(C)C: +17.1 ± 0.4, 88.5 ± 0.4
CC(=O)CCOCC(F)(F)F → C=C=O.CCOCC(F)(F)F: +28.0 ± 0.8, 93.5 ± 0.8
CC(=O)CCOCC1CO1 → C=C=O.CCOCC1CO1: +27.9 ± 0.4, 94.1 ± 0.4